Calculated relative energies of isomers, eV (gas phase, no zero-point energy; best shapes found; from a machine-learned potential, ±0.03 eV)

NCC#CC#CC#CO  0.00
OC#CC#C/C=C1\CN1  0.43
OC#CC=C=C=C1CN1  1.03

---

CC(=O)CC(=O)CP(C)C  0.00
CC(=O)CC(C=O)P(C)C  0.16
C=CC(OC(C)=O)P(C)C  0.34
CC(=O)/C=C/C(O)P(C)C  0.69
CC(=O)C[C@@H]1O[C@H]1P(C)C  1.18